Isomers by computed energy, eV (gas phase, electronic energies; best shapes found; ±0.03 eV)

| isomer | energy |
|---|---|
| C[C@H]1NO[C@@H](N)O1 | 0.00 |
| CC(NO)OC=N | 0.28 |
| CC(O)NOC=N | 0.28 |

---

| isomer | energy |
|---|---|
| N[C@H]1CNC[C@@H]1N | 0.00 |
| CNCC(N)C=N | 0.41 |
| N=CCNCCN | 0.54 |
| N[C-]1C[NH2+]CC1N | 2.89 |
| N[C@H]1CN[CH-][C@@H]1[NH3+] | 3.69 |

---

| isomer | energy |
|---|---|
| CN1CSC(F)=C1C#N | 0.00 |
| C[N+]1=CSC(F)[C-]1C#N | 0.17 |
| C=[N+](C)/C(C#N)=C(/F)[S-] | 0.47 |
| C=[N+]1CSC(F)[C-]1C#N | 0.56 |
| FC1=C2[C]NCN2CS1 | 1.59 |
| C=NCSC(F)=C=C=N | 1.79 |

---

| isomer | energy |
|---|---|
| C/C=C(\NCCC(C)=O)ON | 0.00 |
| CC1=CCN[C@H](ON)[C@H](C)O1 | 0.16 |
| CC1=[C-]C[NH2+][C@H](ON)[C@H](C)O1 | 3.31 |